Calculated start, saddle point and product (gas phase, no zero-point energy; ±2 kJ/mol)

CC#CCC(N)CC → C=C=CC.CCC=N

21
reactant, positions in Å
C 1.8 -0.3 -3.7
C 0.9 -0.1 -2.5
C 0.2 0.2 -1.5
C -0.5 0.4 -0.3
C 0.1 -0.2 0.9
N 1.5 0.3 1.2
C -0.7 0.1 2.2
C -2.2 -0.4 2.1
H 2.6 0.4 -3.7
H 2.2 -1.3 -3.6
H 1.2 -0.3 -4.6
H -0.7 1.5 -0.2
H -1.6 0.0 -0.5
H 0.1 -1.2 0.8
H 1.5 1.3 1.3
H 2.0 0.1 0.3
H -0.8 1.2 2.3
H -0.2 -0.3 3.0
H -2.2 -1.5 1.9
H -2.8 0.1 1.4
H -2.7 -0.2 3.1

21
transition state, 223 kJ/mol above the reactant
C 2.0 0.3 -3.1
C 1.0 0.1 -2.0
C -0.2 0.1 -1.7
C -1.2 0.0 -0.8
C 0.1 -0.6 0.9
N 1.4 -0.4 0.6
C -0.5 0.3 2.0
C -1.9 -0.2 2.3
H 2.7 1.1 -2.9
H 2.6 -0.6 -3.2
H 1.5 0.5 -4.0
H -1.6 0.9 -0.4
H -1.9 -0.8 -0.8
H -0.2 -1.6 0.8
H 1.7 0.5 0.9
H 1.5 -0.3 -0.7
H -0.5 1.3 1.7
H 0.1 0.2 2.9
H -2.0 -1.2 2.6
H -2.6 0.0 1.5
H -2.3 0.4 3.2

21
product, 85 kJ/mol relative to the reactant
C 1.2 0.1 -3.5
C 0.7 -0.0 -2.1
C -0.5 0.2 -1.8
C -1.8 0.4 -1.5
C 1.0 -0.7 1.8
N 1.9 -0.2 1.1
C 0.0 0.1 2.7
C -1.4 -0.2 2.4
H 2.0 0.9 -3.6
H 1.7 -0.8 -3.8
H 0.5 0.4 -4.2
H -2.2 1.4 -1.2
H -2.5 -0.4 -1.5
H 0.8 -1.7 1.7
H 1.9 0.8 1.2
H 1.4 -0.3 -1.3
H 0.2 1.2 2.7
H 0.3 -0.2 3.7
H -1.6 -1.3 2.5
H -1.7 0.1 1.4
H -2.1 0.3 3.1

Changing bonds at start, saddle and product (Å; atoms numbered as listed): C4–C5 1.54, 2.24, 4.38; N6–H16 1.01, 1.31, 2.45; C2–H16 3.01, 1.35, 1.09